Calculated relative energies of isomers, kcal/mol (electronic energies, gas phase; best shapes found; ±0.6 kcal/mol)

C=NS[C@](C)(Cl)C[C@@H](C)O < C[C@@H]1C[C@@](C)(Cl)SN(C)O1 < C=CCC(C)(Cl)SN(C)O
0.0, 20.6, 37.4

O=C(F)SCNO < O=C(F)ONCS < OC1(F)ONCS1
0.0, 1.5, 6.3